[3,3] sigmatropic shift, calculated barrier and reaction energy (gas phase, no zero-point energy; closed-shell steps only)

(barrier, reaction energy; kJ/mol)
- C=C1C(=O)CC1(O)N=S → C=C=C1CC(O)=NSO1: 149 ± 9, -33 ± 9
- Nc1ccc(CO/C=C/S)cc1 → C=C1C=CC(N)=C[C@H]1[C@H](S)C=O: 154 ± 4, +49 ± 4
- C=NOC(=O)/N=N\C(=N)N → N=C(N)N(CN=O)N=C=O: 170 ± 3, +5 ± 3
- CC1N=CCOC(N)=N1 → C=CN1C(C)N1C(N)=O: 172 ± 3, +86 ± 3
- ClC/C=C/OCc1ccc(Cl)cc1 → C=C1C=CC(Cl)=C[C@H]1[C@H](C=O)CCl: 180 ± 4, +56 ± 4
- N#CCO/C=C\CN → C=C=NC(C=O)CN: 186 ± 2, +27 ± 2